Computed reactions, easiest found (gas phase, electronic energies; products apart; from a machine-learned potential)

# BC(=[OH+])C=[PH](C)[B-]1(C)C(=S)C1C
- B/C(O)=C/P(C)B(C)C(C)C=S: Ea = 45 ± 2 kcal/mol; reaction energy -18 ± 1 kcal/mol

---

# CNOC(C)/C(F)=C\OBr
- Br.CNO/C(C)=C(\F)C=O: Ea = 15 ± 2 kcal/mol; reaction energy -27 ± 1 kcal/mol
- Br.CNO/C(C)=C(/F)C=O: Ea = 16 ± 2 kcal/mol; reaction energy -27 ± 1 kcal/mol

---

# C[C@H]1COP([C@H](N)CCl)O1
- C=CN.CC1COP(Cl)O1: Ea = 42 ± 1 kcal/mol; reaction energy -5 ± 1 kcal/mol
- C=C(N)P1OCC(C)O1.Cl: Ea = 55 ± 1 kcal/mol; reaction energy 13 ± 1 kcal/mol
- C=CCOP(O)C(N)CCl: Ea = 67 ± 1 kcal/mol; reaction energy 6 ± 1 kcal/mol
- CC1COP(/C=C/Cl)O1.N: Ea = 69 ± 1 kcal/mol; reaction energy 15 ± 1 kcal/mol
- CCC=O.NC(CCl)P=O: Ea = 73 ± 1 kcal/mol; reaction energy 34 ± 1 kcal/mol

---

# COC#CC(C)N=C=C=O
- CC=C=C(OC)C(=O)C#N: Ea = 0 ± 1 kcal/mol; reaction energy -56 ± 1 kcal/mol
- C=CC#COC.N#CC=O: Ea = 26 ± 1 kcal/mol; reaction energy -14 ± 1 kcal/mol

---

# COC(Cl)/C(C)=C(/P)S
- CO/C=C(/C)C(P)=S.Cl: Ea = 21 ± 1 kcal/mol; reaction energy 10 ± 1 kcal/mol
- CO/C=C(/C)C(=P)S.Cl: Ea = 32 ± 1 kcal/mol; reaction energy 13 ± 1 kcal/mol
- C/C(=C/Cl)C(P)=S.CO: Ea = 36 ± 1 kcal/mol; reaction energy 16 ± 1 kcal/mol
- CO[C@H](Cl)[C@H](C)C(=P)S: Ea = 55 ± 1 kcal/mol; reaction energy -5 ± 1 kcal/mol
- CO[C@H](Cl)[C@@H](C)C(P)=S: Ea = 57 ± 1 kcal/mol; reaction energy -6 ± 1 kcal/mol
- C/C(=C/Cl)C(P)S.C=O: Ea = 60 ± 1 kcal/mol; reaction energy 13 ± 1 kcal/mol
- COC(Cl)/C(C)=C(/[PH-])[SH2+]: Ea = 62 ± 1 kcal/mol; reaction energy 53 ± 1 kcal/mol

---

# C=C/C(OCC)=C(/C)OC
- CC/C=C(/OCC)C(C)=O: Ea = 54 ± 2 kcal/mol; reaction energy -25 ± 1 kcal/mol
- CC=C=C(C)OC.CC=O: Ea = 63 ± 1 kcal/mol; reaction energy 17 ± 1 kcal/mol
- C=C=C=C(C)OC.CCO: Ea = 88 ± 1 kcal/mol; reaction energy 33 ± 1 kcal/mol

---

# N#CC(N)O
- N.N#CC=O: Ea = 42 ± 1 kcal/mol; reaction energy 15 ± 1 kcal/mol
- N#CC=N.O: Ea = 60 ± 1 kcal/mol; reaction energy 13 ± 1 kcal/mol

---

# C=C(O)C(=C)CC(C)O
- C=C(C)C(=C)O.CC=O: Ea = 45 ± 1 kcal/mol; reaction energy 14 ± 1 kcal/mol
- CC(O)CC1=C(O)CC1: Ea = 46 ± 1 kcal/mol; reaction energy 10 ± 1 kcal/mol
- C=C(CC(C)O)C(C)=O: Ea = 58 ± 1 kcal/mol; reaction energy -10 ± 1 kcal/mol
- C=CCC(=C)C(=C)O.O: Ea = 75 ± 1 kcal/mol; reaction energy 17 ± 1 kcal/mol